Calculated relative energies of isomers, kcal/mol (gas phase, no zero-point energy; best shapes found; from a machine-learned potential, ±0.5 kcal/mol)

| isomer | energy |
|---|---|
| CC(=O)/C(N)=C(/C)N | 0.0 |
| CC(=N)/C(N)=C(/C)O | 5.9 |
| CC1=C(N)C(C)(O)N1 | 29.3 |
| C=C1[NH2+]C(C)(O)[C-]1N | 70.9 |

---

| isomer | energy |
|---|---|
| COC/[O+]=C(C)/C=C/CCO | 0.0 |
| CC1(/C=C/CCO)COC[OH+]1 | 5.3 |
| C=[O+]COC(C)/C=C/CCO | 19.4 |
| COC[OH+]C(C)=C=CCCO | 34.4 |
| [CH2+]/C(=C\CCCO)OCOC | 36.6 |